Calculated relative energies of isomers, kcal/mol (gas phase, no zero-point energy; best shapes found; machine-learned potential, ±0.6 kcal/mol)

| isomer | energy |
|---|---|
| C=C1S[SiH2][C@H](C)[C@H]1S | 0 |
| C=C1S[C@@](C)([SiH3])[C@H]1S | 35 |
| C[C@@]12S[C@@H]1[C@](C)([SiH3])S2 | 36 |
| C=C([SiH3])C(S)C(C)=S | 39 |
| C=C([SiH3])C(S)C(=C)S | 43 |

| isomer | energy |
|---|---|
| C=C(CC)CC[O-] | 0 |
| C=C([CH-]CO)CC | 6 |
| [CH-]=C(CC)CCO | 18 |
| CC[C-]1CCOC1 | 23 |
| C=C(CC)C[CH-]O | 35 |

| isomer | energy |
|---|---|
| [CH-]=C=CC(=C)CCO | 0 |
| C#CCC(=C)CC[O-] | 8 |
| [CH-]=C1CC(=C)CCO1 | 12 |
| C=C1C[C-]=COCC1 | 13 |
| C#CCC(=[CH-])CCO | 27 |
| C#CC[C-]1CCOC1 | 32 |

| isomer | energy |
|---|---|
| OCCC(Cl)CC(F)(F)F | 0 |
| OCCCC(Cl)C(F)(F)F | 2 |
| OCCCC(F)C(F)(F)Cl | 14 |

| isomer | energy |
|---|---|
| COC(=O)C(Cl)CCCl | 0 |
| CO/C(O)=C(\Cl)CCCl | 27 |
| CO[C@]1(O)[C@H](Cl)C[C@@H]1Cl | 30 |

| isomer | energy |
|---|---|
| C=C(CF)/C(C)=C/C=N | 0 |
| C=C(/C=C\N)C(=C)CF | 3 |
| CC1=C(CF)CC1C=N | 9 |
| C=C1[C@@H](F)[C@]1(C)/C=C\N | 25 |

| isomer | energy |
|---|---|
| C=CC(=C)B(CCl)NC | 0 |
| C/C=C1\C=[B-](CCl)[NH+]1C | 36 |
| C=CC12C[B-]1(CCl)[NH+]2C | 48 |
| C=C=C1C[BH-](CCl)[NH+]1C | 50 |

| isomer | energy |
|---|---|
| C=CCC([O-])C=O | 0 |
| C=C[CH-]C(O)C=O | 7 |
| C=CCO/C=C/[O-] | 16 |
| C=CCC(O)[C-]=O | 18 |
| [CH-]=CCC(O)C=O | 22 |
| C=[C-]CC(O)C=O | 24 |
| O=CC1C[CH-]CO1 | 24 |

| isomer | energy |
|---|---|
| [CH-]=C=CC(=C)CC(O)c1ccc(C#N)cc1 | 0 |
| C#CCC(=C)CC([O-])c1ccc(C#N)cc1 | 3 |
| C#CCC(=C)C[C-](O)c1ccc(C#N)cc1 | 8 |

| isomer | energy |
|---|---|
| NCC1=COCC1=O | 0 |
| C=C1C(=O)COC1N | 3 |
| C=C(C=N)C(=O)CO | 12 |
| C=CC(=O)COC=N | 13 |
| C[C@@]12N[C@@H]1OCC2=O | 16 |
| C=C=C(O)COC=N | 33 |
| C=C1[C@@H]2N[C@@]1(O)CO2 | 39 |